Computed reactions, easiest found (gas phase, electronic energies; reactants and products apart; closed-shell steps only; from a machine-learned potential)

**C=C=CC(C)=O.F**
  C=C(F)/C=C(/C)O   barrier 75 ± 2 kJ/mol, ΔE -81 ± 2 kJ/mol  (addition)
  C=C=CC(C)(O)F   barrier 141 ± 2 kJ/mol, ΔE -25 ± 2 kJ/mol  (addition)
  C=C(F)CC(C)=O   barrier 197 ± 2 kJ/mol, ΔE -95 ± 2 kJ/mol  (addition)
  CC(=O)/C=C(/C)F   barrier 206 ± 2 kJ/mol, ΔE -104 ± 2 kJ/mol  (addition)
  CC(=O)/C=C\CF   barrier 227 ± 2 kJ/mol, ΔE -87 ± 2 kJ/mol  (addition)
  C=CC(F)C(C)=O   barrier 233 ± 2 kJ/mol, ΔE -81 ± 2 kJ/mol  (addition)
  C=C=C.CC(=O)F   barrier 243 ± 2 kJ/mol, ΔE -1 ± 2 kJ/mol

**C=C=C.CBC**
  C=CCB(C)C   barrier 12 ± 2 kJ/mol, ΔE -187 ± 2 kJ/mol  (addition)
  C=C(C)B(C)C   barrier 19 ± 2 kJ/mol, ΔE -200 ± 2 kJ/mol  (addition)
  C=C(C)CBC   barrier 83 ± 2 kJ/mol, ΔE -152 ± 2 kJ/mol
  C=C(BC)CC   barrier 94 ± 2 kJ/mol, ΔE -156 ± 2 kJ/mol
  C.C=C=CBC   barrier 125 ± 2 kJ/mol, ΔE -41 ± 2 kJ/mol

**CCS[C@@H](CC)[C@H](C)S**
  C/C=C/C(C)S.CCS   barrier 313 ± 9 kJ/mol, ΔE 89 ± 3 kJ/mol
  CC=S.CCCSCC   barrier 326 ± 3 kJ/mol, ΔE 97 ± 3 kJ/mol
  C.CCSC(C=S)CC   barrier 379 ± 9 kJ/mol, ΔE 73 ± 3 kJ/mol  (loss of methane)

**C=C=CC1CO1.CCO**
  C=C(CC1CO1)OCC   barrier 196 ± 2 kJ/mol, ΔE -143 ± 2 kJ/mol  (addition)

**CCCC(O)C(=O)OC**
  CCCC=O.CO.[C-]#[O+]   barrier 256 ± 2 kJ/mol, ΔE 140 ± 2 kJ/mol
  CC/C=C/C(=O)OC.O   barrier 318 ± 2 kJ/mol, ΔE 49 ± 2 kJ/mol  (loss of water)
  CCC/C(O)=C(\O)OC   barrier 337 ± 2 kJ/mol, ΔE 117 ± 2 kJ/mol  ([1,3] hydrogen shift)
  CCCC(O)=C=O.CO   barrier 364 ± 2 kJ/mol, ΔE 222 ± 2 kJ/mol  (loss of methanol)

**C#C/C(O)=N/C.CN(N)CBr**
  [CH-]=C([NH2+]N(C)CBr)/C(O)=N/C   barrier 166 ± 3 kJ/mol, ΔE 151 ± 3 kJ/mol  (addition)
  C#CC(O)(NC)NN(C)CBr   barrier 202 ± 3 kJ/mol, ΔE -56 ± 3 kJ/mol  (addition)
  CNC(O)=C=CCN(N)CBr   barrier 274 ± 4 kJ/mol, ΔE -72 ± 3 kJ/mol  (addition)